Calculated reactions, lowest barriers found (gas phase, electronic energies; products apart)

reaction, barrier, reaction energy (kcal/mol)
C=COC/C=C/C1CC1 >> C=CC(CC=O)C1CC1  31 ± 1  -15 ± 1
C=COC/C=C/C1CC1 >> C=C=O.C=CCC1CC1  49 ± 1  6 ± 1
C=COC/C=C/C1CC1 >> C=CC/C=C/COC=C  62 ± 2  -5 ± 1
C=COC/C=C/C1CC1 >> C#C.OC/C=C/C1CC1  81 ± 1  34 ± 1
C=COC/C=C/C1CC1 >> C=C=CC1CC1.C=CO  82 ± 1  26 ± 1
C=COC/C=C/C1CC1 >> C=CO/C=C/C=C/CC  85 ± 1  -12 ± 1